Computed barriers and reaction energies (gas phase, electronic energies; products apart)

reactant: C/N=C1/CC([S:1][CH2:2][CH2:3]Cl)=[N:4]S1
product: C/N=C1/CC(=[S:1])[NH:4]S1.Cl[CH:3]=[CH2:2]
bonds: broken S1–C2, C3–H5; formed N4–H5
barrier: 213 ± 3 kJ/mol
reaction energy: 113 ± 3 kJ/mol

reactant: C/N=C1/[CH2:1]C(SCCCl)=N[S:2]1
product: C/N=C1/[CH:1]=C(SCCCl)N=[SH:2]1
bonds: broken C1–H3; formed S2–H3
barrier: 260 ± 3 kJ/mol
reaction energy: 168 ± 3 kJ/mol

reactant: C/N=C1/CC(S[CH2:1][CH2:2][Cl:3])=NS1
product: C/N=C1/CC(S[CH:1]=[CH2:2])=NS1.[ClH:3]
bonds: broken C1–H4, C2–Cl3; formed Cl3–H4
barrier: 264 ± 3 kJ/mol
reaction energy: 85 ± 3 kJ/mol

reactant: C/[N:1]=C1\SN=C(SCCCl)[CH2:2]1
product: C[NH:1]c1snc(SCCCl)[cH:2]1
bonds: broken C2–H3; formed N1–H3
barrier: 269 ± 3 kJ/mol
reaction energy: -42 ± 3 kJ/mol

reactant: C/N=C1\SN=[C:2](SCCCl)[CH2:1]1
product: C[N-]C1=[CH:1][CH:2](SCCCl)N=[S+]1
bonds: broken C1–H3; formed C2–H3
barrier: 274 ± 3 kJ/mol
reaction energy: 245 ± 9 kJ/mol

reactant: ClCCS[C:3]1=[N:4]S/[C:2](=N\[CH3:1])C1
product: ClCCS[C@:3]12C[C@@:2]1(N=[CH2:1])S[NH:4]2
bonds: broken C1–H5; formed C2–C3, N4–H5
barrier: 379 ± 4 kJ/mol
reaction energy: 210 ± 3 kJ/mol

reactant: CCO[C:1](N)(N[SH:3])[OH:2]
product: CCO/[C:1](N)=[NH+]/[S-:3].[OH2:2]
bonds: broken C1–O2, S3–H4; formed O2–H4
barrier: 140 ± 2 kJ/mol
reaction energy: 43 ± 2 kJ/mol

reactant: CC[O:1][C:2](N)(NS)[OH:3]
product: CC[OH:1].N[C:2](NS)=[O:3]
bonds: broken O1–C2, O3–H4; formed O1–H4
barrier: 153 ± 2 kJ/mol
reaction energy: -26 ± 2 kJ/mol

reactant: CCO[C:1](N)([OH:2])[NH:3]S
product: CCO[C:1](N)=[O:2].S[NH2:3]
bonds: broken C1–N3, O2–H4; formed N3–H4
barrier: 159 ± 2 kJ/mol
reaction energy: -34 ± 2 kJ/mol

reactant: CCO[C:1](N)([OH:2])[NH:3]S
product: CCO/[C:1](N)=[N:3]/S.[OH2:2]
bonds: broken C1–O2, N3–H4; formed O2–H4
barrier: 192 ± 2 kJ/mol
reaction energy: 15 ± 2 kJ/mol

reactant: CC[O:1][C:2](N)(O)[NH:3]S
product: CC[OH:1].N/[C:2](O)=[N:3]/S
bonds: broken O1–C2, N3–H4; formed O1–H4
barrier: 217 ± 2 kJ/mol
reaction energy: 30 ± 2 kJ/mol

reactant: CCO[C:1](N)([OH:2])[NH:3]S
product: CCO/[C:1](N)=[N:3]\S.[OH2:2]
bonds: broken C1–O2, N3–H4; formed O2–H4
barrier: 231 ± 2 kJ/mol
reaction energy: 38 ± 2 kJ/mol

reactant: CC(=[CH2:1])[CH2:2][C:3]1=[N:4][S:5]1
product: CC([CH2:1][S:5][C:3]#[N:4])=[CH2:2]
bonds: broken C2–C3, N4–S5; formed C1–S5
barrier: 77 ± 2 kJ/mol
reaction energy: -129 ± 2 kJ/mol

reactant: C=C(C)C[C:1]1=N[S:2]1
product: C=C(C)C[C:1]#[N+][S-:2]
bonds: broken C1–S2
barrier: 113 ± 2 kJ/mol
reaction energy: -36 ± 2 kJ/mol